Easiest reactions found, calculated (electronic energies, gas phase; reactants and products apart; from a machine-learned potential, ±4 kJ/mol)

product, barrier, reaction energy (kJ/mol)

CO.O=C(O)Cc1ccccn1
COC(=O)Cc1ccccn1.O	177	-10
COC1(CC(=O)O)CC=CC=N1	271	71  (addition)

C#CCc1ccccn1.CO
C=C(Cc1ccccn1)OC	194	-146  (addition)
CO/C=C/Cc1ccccn1	213	-130  (addition)

C=COC.O=C(O)c1ccccn1
CO[C@@H]1C[C@H]2C=C[C@@H]1N=C2C(=O)O	146	7  ([4+2] cycloaddition)
C=C(OC)C1C=CCC(C(=O)O)=N1	277	46  (addition)

C=COC.c1ccc(-c2ccccn2)cc1
CO[C@@H]1C[C@@H]2C=C[C@H]1C=C2c1ccccn1	155	10  ([4+2] cycloaddition)